Calculated reactions (electronic energies, gas phase; relative to separate molecules; closed-shell steps only; from a machine-learned potential)

**NNCC(F)=C=CP**
  NNC/C(F)=C\C=P   activation energy 49.3 ± 0.6 kcal/mol  ([1,3] hydrogen shift)
  F.NNCC#CC=P   activation energy 59.3 ± 0.6 kcal/mol  (loss of hydrogen fluoride)
  N.N=CC(F)=C=CP   activation energy 61.2 ± 0.6 kcal/mol  (loss of ammonia)
  F.NNC=C=C=CP   activation energy 72.2 ± 0.6 kcal/mol  (loss of hydrogen fluoride)
  FC1=CC(P)NNC1   activation energy 101.3 ± 0.6 kcal/mol
  C=NN.FC=C=CP   activation energy 102.6 ± 0.7 kcal/mol


**CCSCC=N.C[C@]12OC[C@H]1O2**
  CCSCC(=N)OC1(C)CCO1   activation energy 60.1 ± 2.2 kcal/mol


**C=C1C=CCC(O)S1**
  CC(=S)/C=C\CC=O   activation energy 40.9 ± 0.6 kcal/mol
  C=C(S)/C=C\CC=O   activation energy 53.1 ± 0.6 kcal/mol
  C=C(S)/C=C\C=C/O   activation energy 60.0 ± 0.6 kcal/mol
  C=C1C=CC=CS1.O   activation energy 65.6 ± 0.6 kcal/mol  (loss of water)
  OC1CC=CC(=S)C1   activation energy 71.1 ± 2.1 kcal/mol  ([1,3] shift of a group)
  CC1=CC=CC(O)S1   activation energy 74.8 ± 0.6 kcal/mol  ([1,5] hydrogen shift)
  O[C@H]1C[C@@H]2C=C(C2)S1   activation energy 81.7 ± 0.6 kcal/mol  (ring closure (ring of 4))